Calculated reaction energies (electronic energies, gas phase; relative to separate molecules; products apart, ions in contact; closed-shell steps only)

reactant: CCC[NH:1]C(N)[NH:2]NC
product: CCC[NH2+:1]C(N)[N-:2]NC
bonds: broken N2-H3; formed N1-H3
reaction energy: 210 ± 3 kJ/mol

reactant: CCCN[CH:1]([NH2:2])[NH:3]NC
product: CCCN/[CH:1]=[N:3]/NC.[NH3:2]
bonds: broken C1-N2, N3-H4; formed N2-H4
reaction energy: 16 ± 3 kJ/mol

reactant: CCC[NH:1][CH:2](N)[NH:3]NC
product: CCC/[N:1]=[CH:2]\N.CN[NH2:3]
bonds: broken N1-H4, C2-N3; formed N3-H4
reaction energy: 53 ± 3 kJ/mol

reactant: CC[C:1]1([F:2])[CH2:3][P:4]1C
product: CC[C:1](=[CH2:3])[P:4](C)[F:2]
bonds: broken C1-F2, C3-P4; formed F2-P4
reaction energy: -105 ± 2 kJ/mol

reactant: CC[C:1]1(F)C[P:2]1[CH3:3]
product: CC[CH:1](F)C[P:2]=[CH2:3]
bonds: broken C1-P2, C3-H4; formed C1-H4
reaction energy: 9 ± 2 kJ/mol

reactant: CC[C:1]1(F)[CH2:2][P:3]1C
product: CC[CH:1](F)/[CH:2]=[P:3]/C
bonds: broken C1-P3, C2-H4; formed C1-H4
reaction energy: 5 ± 2 kJ/mol

reactant: CP1C[C:2]1([CH2:1]C)[F:3]
product: CP1C/[C:2]1=[CH:1]\C.[FH:3]
bonds: broken C1-H4, C2-F3; formed F3-H4
reaction energy: 76 ± 2 kJ/mol

reactant: CCC1(F)[CH2:1][P:2]1[CH3:3]
product: CCC(F)([CH3:1])[P:2]=[CH2:3]
bonds: broken C1-P2, C3-H4; formed C1-H4
reaction energy: 11 ± 2 kJ/mol

reactant: CC[C:1]1([F:2])P(C)[CH2:3]1
product: CC[C:1]1=[CH:3]P1C.[FH:2]
bonds: broken C1-F2, C3-H4; formed F2-H4
reaction energy: 101 ± 2 kJ/mol

reactant: CCCCS[NH2:3].F[CH:1](Br)[Cl:2]
product: CCCCS[NH:3][CH:1](F)Br.[ClH:2]
bonds: broken C1-Cl2, N3-H4; formed C1-N3, Cl2-H4
reaction energy: -49 ± 3 kJ/mol

reactant: OC(=[CH2:1])[PH:2][CH2:3][OH:4]
product: OC([CH3:1])=[PH:2].[CH2:3]=[O:4]
bonds: broken P2-C3, O4-H5; formed C1-H5
reaction energy: 56 ± 2 kJ/mol

reactant: C=C(O)[PH:1][CH2:2][OH:3]
product: C=C(O)[P:1]=[CH2:2].[OH2:3]
bonds: broken P1-H4, C2-O3; formed O3-H4
reaction energy: 32 ± 2 kJ/mol

reactant: OCPC(=[CH2:1])[OH:2]
product: OCPC([CH3:1])=[O:2]
bonds: broken O2-H3; formed C1-H3
reaction energy: -54 ± 2 kJ/mol

reactant: OC[PH:2]C(O)=[CH2:1]
product: OC/[P:2]=C(\O)[CH3:1]
bonds: broken P2-H3; formed C1-H3
reaction energy: -30 ± 2 kJ/mol

reactant: C=[C:1](O)[PH:2][CH2:3][OH:4]
product: C=[C:1](O)[CH2:3][PH:2][OH:4]
bonds: broken C1-P2, C3-O4; formed C1-C3, P2-O4
reaction energy: -89 ± 2 kJ/mol

reactant: CC#CCO[C:1](=O)[O:2][CH2:3][O:4]c1cccc[cH:5]1
product: CC#CCO[C:1](=O)[CH:5]1C=CC=CC1=[O:4].[O:2]=[CH2:3]
bonds: broken C1-O2, C3-O4; formed C1-C5
reaction energy: 159 ± 3 kJ/mol

reactant: CC(N)(C(=O)C[OH:3])[CH:2]=[CH2:1]
product: C[C@]1(N)C(=O)C[O:3][C@H:2]1[CH3:1]
bonds: broken O3-H4; formed C1-H4, C2-O3
reaction energy: -47 ± 3 kJ/mol

reactant: C[C:3](N)(C(CO)=[O:4])[CH:2]=[CH2:1]
product: C/[C:3](N)=C(\CO)[OH:4].[CH:1]#[CH:2]
bonds: broken C1-H5, C2-C3; formed O4-H5
reaction energy: 194 ± 3 kJ/mol

reactant: C=CC(C)(N)C(=[O:1])[CH2:2]O
product: C=CC(C)(N)/C([OH:1])=[CH:2]\O
bonds: broken C2-H3; formed O1-H3
reaction energy: 45 ± 3 kJ/mol

reactant: C=CC(C)(N)[C:1](=O)[CH2:2][OH:3]
product: C=CC(C)(N)[CH:1]=O.[CH2:2]=[O:3]
bonds: broken C1-C2, O3-H4; formed C1-H4
reaction energy: 107 ± 3 kJ/mol

reactant: C[C@@H]1[C@@H](Br)[C:1]1=S.S[C:2]1=CC=C=N1
product: C[C@@H]1[C@@H](Br)[C@@:1]1([S-])[C@:2]1(S)C=CC#[N+]1
bonds: formed C1-C2
reaction energy: -105 ± 9 kJ/mol

reactant: C1=C[CH:4]=C([SH:3])N=1.C[C@@H]1[C@@H](Br)[C:1]1=[S:2]
product: C[C@@H]1[C@@H](Br)[C@@:1]1([SH:2])[C@@H:4]1C=C=NC1=[S:3]
bonds: broken S3-H5; formed C1-C4, S2-H5
reaction energy: -134 ± 9 kJ/mol

reactant: C=C[O:1][O:2]N(N)C(C)C
product: C=C[O-:1].CC(C)[N+](N)=[O:2]
bonds: broken O1-O2
reaction energy: -25 ± 3 kJ/mol

reactant: O=C(CCCO)/[CH:1]=C(/[O-])[CH3:2]
product: O=C(CCCO)[CH2:1]C([O-])=[CH2:2]
bonds: broken C2-H3; formed C1-H3
reaction energy: 59 ± 2 kJ/mol

reactant: C/C([O-])=[CH:2]\C(=O)[CH2:1][CH2:3]CO
product: CC(=O)[CH:2](C([O-])=[CH2:1])[CH2:3]CO
bonds: broken C1-C3; formed C2-C3
reaction energy: 40 ± 2 kJ/mol

reactant: C/C([O-])=C\C(=O)C[CH2:1][CH2:2][OH:3]
product: C/C([O-])=C\C(=O)C[CH3:1].[CH2:2]=[O:3]
bonds: broken C1-C2, O3-H4; formed C1-H4
reaction energy: 54 ± 2 kJ/mol

reactant: O=C(F)C(=[O:1])[O:2]/[N:3]=[CH:4]/C1CC1
product: C1CC1[C:4]#[N:3].O=C(F)C([OH:1])=[O:2]
bonds: broken O2-N3, C4-H5; formed O1-H5
reaction energy: -136 ± 3 kJ/mol

reactant: O=C(F)C(=O)O/[N:1]=C/[CH:2]1[CH2:3][CH2:4]1
product: O=C(F)C(=O)O[NH:1]/C=[CH:2]\[CH:3]=[CH2:4]
bonds: broken C2-C4, C3-H5; formed N1-H5
reaction energy: 13 ± 3 kJ/mol

reactant: O=C(F)C(=O)O/N=[CH:1]/[CH:2]1C[CH2:3]1
product: O=C(F)C(=O)ON=[C:1]=[CH:2]C[CH3:3]
bonds: broken C1-H4, C2-C3; formed C3-H4
reaction energy: 39 ± 3 kJ/mol

reactant: O=[C:2](C(F)=[O:1])[O:3]/N=[CH:4]/C1CC1
product: O=[C:2]=C(F)[O:1][CH:4](N=[O:3])C1CC1
bonds: broken C2-O3; formed O1-C4
reaction energy: 290 ± 3 kJ/mol

reactant: C[C@@H](N)[C@@H:3]([O:2][NH:1]C)[SiH3:4]
product: CC(N)[CH:3]=[O:2].C[NH:1][SiH3:4]
bonds: broken N1-O2, C3-Si4; formed N1-Si4
reaction energy: -167 ± 2 kJ/mol

reactant: C[C@@H](N)[C@@H:3]([O:2][NH:1]C)[SiH3:4]
product: C[C@@H](N)[C@@H:3]([NH:1]C)[O:2][SiH3:4]
bonds: broken N1-O2, C3-Si4; formed N1-C3, O2-Si4
reaction energy: -279 ± 2 kJ/mol

reactant: C[C@@H](N)[C@H]([SiH3])[O:3][NH:2][CH3:1]
product: C[C@@H](N)[C@H]([SiH3])[OH:3].[CH2:1]=[NH:2]
bonds: broken C1-H4, N2-O3; formed O3-H4
reaction energy: -71 ± 2 kJ/mol

reactant: F[C@@]12N=C=CC[C@:2]1([NH2:1])[O:3][C@H]2Cl
product: F[C@@]1([C@H](Cl)[OH:3])N=C=CC[C:2]1=[NH:1]
bonds: broken N1-H4, C2-O3; formed O3-H4
reaction energy: -7 ± 3 kJ/mol

reactant: N[C@:1]12CC=C=N[C@@:2]1(F)[C@H:3](Cl)[O:4]2
product: N[C:1](CC=C=N/[C:2](F)=[CH:3]/Cl)=[O:4]
bonds: broken C1-C2, C3-O4
reaction energy: -143 ± 3 kJ/mol

reactant: N[C@@:1]12O[C@@H](Cl)[C@:4]1(F)N=C=[CH:3][CH2:2]2
product: N[C:1](OC(Cl)/[C:4](F)=N\C#[CH:3])=[CH2:2]
bonds: broken C1-C4, C2-C3
reaction energy: 22 ± 4 kJ/mol